Loss of methylamine, calculated (electronic energies, gas phase; products apart; closed-shell steps only; from a machine-learned potential, ±2 kJ/mol)

(barrier, reaction energy; kJ/mol)
C#CCC(N)(F)OC>>C#CCC(=O)F.CN  282  +25
CC[C@H](N)[C@H](O)CN>>CCC(N)C=O.CN  424  +81
C=C(F)C(C)(O)NC>>C=C(F)C(C)=O.CN  164  +42
CNC(C)NO>>C/C=N\O.CN  225  +27
CNC(O)(O)C(=O)Cl>>CN.O=C(O)C(=O)Cl  141  +37
CCC1(CC(N)CN)CC1>>CCC1(/C=C/N)CC1.CN  455  +92
CNC(C)NO>>C/C=N/O.CN  217  +27
C=C(N)[SiH](S)CN>>C=C(N)[SiH]=S.CN  233  +88